Computed reactions and their energies (electronic energies, gas phase; reactants and products apart; closed-shell steps only; from a machine-learned potential, ±3 kJ/mol)

Reactant: PNC1=C(S)NSCC1
Product: PNC1=C([S-])[NH2+]SCC1
Reaction energy: 71 kJ/mol

Reactant: PNC1=C(S)NSCC1
Product: N=C1CCSNC1=S.P
Reaction energy: 35 kJ/mol

Reactant: PNC1=C(S)NSCC1
Product: N=C(S)C(CC=S)NP
Reaction energy: 13 kJ/mol

Reactant: PNC1=C(S)NSCC1
Product: PNC1=C=NSCC1.S
Reaction energy: 209 kJ/mol

Reactant: NN[C@@]12C(=O)CP1[C@@H]2O
Product: N[NH+]=C=C([O-])C/P=C\O
Reaction energy: 117 kJ/mol

Reactant: NN[C@@]12C(=O)CP1[C@@H]2O
Product: NNC1=C(O)CP1C=O
Reaction energy: 28 kJ/mol

Reactant: NN[C@@]12C(=O)CP1[C@@H]2O
Product: N=C1C(=O)CP(N)C1O
Reaction energy: -185 kJ/mol

Reactant: NN[C@@]12C(=O)CP1[C@@H]2O
Product: N/N=C1\C(=O)CPC1O
Reaction energy: -79 kJ/mol

Reactant: NN[C@@]12C(=O)CP1[C@@H]2O
Product: NN[C@H]1C(=O)C=P[C@@H]1O
Reaction energy: -38 kJ/mol

Reactant: NN[C@@]12C(=O)CP1[C@@H]2O
Product: C=C=O.NNC1=PC1O
Reaction energy: 159 kJ/mol

Reactant: C=C1NC1N.CC(O)C=C=N
Product: CC(O)CC#N.CC1=NC1N
Reaction energy: -150 kJ/mol

Reactant: C=C1NC1N.CC(O)C=C=N
Product: C[C@@H](O)CC(=N)CC1=N[C@H]1N
Reaction energy: -180 kJ/mol

Reactant: C=C1NC1N.CC(O)C=C=N
Product: C[C@@H](O)[C@@H](C=N)CC1=N[C@H]1N
Reaction energy: -155 kJ/mol